Easiest reactions found, calculated (electronic energies, gas phase; products apart; closed-shell steps only; from a machine-learned potential)

# C#CC(C)(C(=N)CC)N(C)C
1. C#CC(C)(/C(N)=C/C)N(C)C; energy change -1 ± 3 kJ/mol; activation energy 298 ± 3 kJ/mol
2. C=C1[C@@H](C)C(=N)[C@@]1(C)N(C)C; energy change -55 ± 3 kJ/mol; activation energy 348 ± 9 kJ/mol

* * *

# CCC/C(Br)=N/CO
1. Br.CCC=C=NCO; energy change 137 ± 3 kJ/mol; activation energy 137 ± 3 kJ/mol
2. C=O.CCCC(=N)Br; energy change 73 ± 2 kJ/mol; activation energy 214 ± 2 kJ/mol
3. C=C.C=C(Br)NCO; energy change 147 ± 2 kJ/mol; activation energy 262 ± 2 kJ/mol
4. CC/C=C(\Br)NCO; energy change 37 ± 2 kJ/mol; activation energy 298 ± 2 kJ/mol
5. CCC(Br)/C=N\CO; energy change 36 ± 2 kJ/mol; activation energy 323 ± 2 kJ/mol

* * *

# C=C/C=C(/SC)C(S)=C=O
1. CSC1=CC(C)C(=O)C1=S; energy change -102 ± 3 kJ/mol; activation energy 141 ± 3 kJ/mol